[R]C=[O+][O-] (ring closure (ring of 3)): computed barriers for 20 substituents R (gas phase, no zero-point energy; lowest routes found; machine-learned potential, ±1.6 kJ/mol)

R = tert-butyl: CC(C)(C)/C=[O+]/[O-] → CC(C)(C)C1OO1

barrier relative to R = H, reaction energy (kJ/mol)
- trifluoromethoxy  -50  -138
- fluoro  -48  -152
- chloro  -32  -124
- bromo  -31  -122
- methylsulfinyl  -23  -120
- phenyl  -19  -91
- 4-(trifluoromethyl)phenyl  -16  -94
- tert-butyl  -16  -112
- 4-cyanophenyl  -16  -94
- isopropyl  -16  -112
- fluoromethyl  -15  -117
- methoxymethyl  -14  -113
- allyl  -14  -111
- chloromethyl  -13  -117
- 2-hydroxyethyl  -11  -108
- difluoromethyl  -8  -132
- methylsulfonyl  -8  -130
- H  0  -107
- cyano  1  -98
- acetyl  5  -98
(R = H: 85 kJ/mol)